Loss of methane, calculated barrier (electronic energies, gas phase; closed-shell steps only)

barrier in kcal/mol
C[BH2-][SH+]CCCO | BSCCCO.C | 30 ± 1
CC(C)/C([SiH3])=C(\N)O | C.C/C=C(\[SiH3])C(=N)O | 65 ± 1
CNP(C)C(C)C(C)C | C.C/N=P/C(C)C(C)C | 86 ± 1
CCC(F)C(C)(C)S | C.CCC(F)C(C)=S | 89 ± 2
COC(F)C(C)(C)F | C.CC(C)(F)C(=O)F | 89 ± 2
C=C1OCC[C@H]([C@H](C)P)C1=C | C.C=C1OCCC(C=P)C1=C | 90 ± 2
CC1(C)CC[C@H](N)[C@H]1N | C.CC1=CC[C@H](N)[C@H]1N | 90 ± 2
CNP(C)C(C)C(C)C | C.CN/P=C(\C)C(C)C | 92 ± 1
CCC/C(=N/O)PCC | C.C=P/C(CCC)=N\O | 97 ± 2
C[C@H]1[C@H](C)C1(C)S | C.C[C@@H]1C(=S)[C@H]1C | 97 ± 2
COC([O-])(F)OC[Si](C)(C)C | C.COC([O-])(F)OC=[Si](C)C | 103 ± 1
CC/C(C)=C/[SiH2]O | C.CCC#C[SiH2]O | 109 ± 1